Calculated relative energies of isomers, kcal/mol (gas phase, electronic energies; best shapes found; machine-learned potential)

| isomer | energy |
|---|---|
| CC[C@]1(N)N[C@H](C)O[C@@H]1C | 0.0 |
| CCC(=N)[C@@H](C)O[C@@H](C)N | 9.5 ± 0.7 |
| CC/C(N)=C(/C)OC(C)N | 12.2 ± 0.7 |

| isomer | energy |
|---|---|
| CCC=C=C(C#N)OC | 0.0 |
| CCC#CC(=C=N)OC | 28.0 ± 0.6 |
| C=[O+][C-](C#CCC)C=N | 46.8 ± 2.1 |
| CC=C=C=C([C]N)OC | 52.4 ± 0.6 |

| isomer | energy |
|---|---|
| C=CC/C(C)=C\C(=C)C | 0.0 |
| CC1=C[C@@]2(C)C[C@@H](C)[C@@H]12 | 9.2 ± 0.4 |
| CC1=C=C(C)CC(C)C1 | 15.9 ± 0.4 |
| CC1=C2[C@@H]([C@H](C)C1)[C@@H]2C | 23.8 ± 0.4 |

| isomer | energy |
|---|---|
| C=C/C(N)=C(\C)C(F)OC | 0.0 |
| C=C(/C(N)=C\C)C(F)OC | 1.6 ± 0.7 |
| CO[C@@H](F)[C@@]1(C)C(=N)[C@H]1C | 16.9 ± 0.7 |